Isomers, calculated energies in kcal/mol (electronic energies, gas phase; best shapes found; machine-learned potential, ±0.6 kcal/mol)

C/C=C(/SN)C(=O)OCN < C=C/C(SN)=C(\O)OCN < NCOC1(O)CC=C1SN
0.0, 23.0, 31.1

---

C/C(F)=[N+](/N)[S-] < C=C(F)N(N)S < C/C(F)=[N+](/[NH-])S < C=C(F)N([NH3+])[S-]
0.0, 8.0, 27.6, 31.5

---

CC1CCC(=O)[SiH2]C1 < CC1=CCC(O)([SiH3])C1 < C=C1CCC(O)([SiH3])C1 < C=C(C)CCC1O[SiH2]1 < CC1=CCC([SiH3])OC1 < C=C(C)CCC(=O)[SiH3] < C=C1CCC([SiH3])OC1 < C=C(C)COC(=C)[SiH3] < CC1CCC(=[SiH2])OC1 < C=C(C)CCC(O)=[SiH2]
0.0, 15.9, 19.8, 22.1, 23.2, 25.3, 25.6, 38.6, 41.4, 51.6

---

CC/N=C(SF)/C(C)=C\NC < CCN/C(SF)=C(C)\C=N\C < CCN(C)/C(SF)=C(/C)C=N
0.0, 0.6, 6.8